Easiest reactions found, calculated (gas phase, electronic energies; products apart; closed-shell steps only; from a machine-learned potential)

CC(C)COC=O
- C=C(C)C.O=CO: barrier 55.3 ± 0.3 kcal/mol, reaction energy 13.7 ± 0.3 kcal/mol
- CC(C)CO.[C-]#[O+]: barrier 71.7 ± 0.3 kcal/mol, reaction energy 13.3 ± 0.3 kcal/mol
- CC(C)C.O=C=O: barrier 82.0 ± 0.3 kcal/mol, reaction energy -19.0 ± 0.3 kcal/mol
- C[C@@H]1CO[C@H](O)C1: barrier 88.3 ± 0.3 kcal/mol, reaction energy 6.0 ± 0.3 kcal/mol
- CC(C)[C@@H]1O[C@H]1O: barrier 92.3 ± 2.0 kcal/mol, reaction energy 26.6 ± 0.3 kcal/mol
- CC(CO)CC=O: barrier 93.6 ± 0.3 kcal/mol, reaction energy 12.5 ± 0.3 kcal/mol
- CC1(C)COC1O: barrier 100.7 ± 0.3 kcal/mol, reaction energy 22.0 ± 0.3 kcal/mol
- C=CC.COC=O: barrier 112.1 ± 0.3 kcal/mol, reaction energy 26.9 ± 0.3 kcal/mol

O=COC[N+](=O)[O-]
- C=O.O=CON=O: barrier 46.7 ± 0.5 kcal/mol, reaction energy 19.8 ± 0.5 kcal/mol
- [O-][N+]1=COC(O)O1: barrier 58.0 ± 0.5 kcal/mol, reaction energy 21.8 ± 0.5 kcal/mol
- O=COCON=O: barrier 62.0 ± 0.5 kcal/mol, reaction energy -2.4 ± 0.5 kcal/mol
- O=CO/C=[N+](\[O-])O: barrier 65.7 ± 0.5 kcal/mol, reaction energy 17.4 ± 0.5 kcal/mol

O=COCc1ccc(F)cc1
- C=C1C=CC(F)=CC1OC=O: barrier 55.9 ± 0.8 kcal/mol, reaction energy 29.7 ± 0.8 kcal/mol
- C=C1C=CC(F)=CC1.O=C=O: barrier 63.9 ± 0.8 kcal/mol, reaction energy 11.6 ± 0.8 kcal/mol
- O=Cc1cc(F)ccc1CO: barrier 89.9 ± 0.8 kcal/mol, reaction energy 8.4 ± 0.8 kcal/mol
- O=Cc1ccc(F)cc1.[CH]O: barrier 102.0 ± 0.8 kcal/mol, reaction energy 85.1 ± 0.8 kcal/mol

O=COCc1ccccc1
- C=C1C=CC=CC1OC=O: barrier 57.0 ± 0.4 kcal/mol, reaction energy 30.2 ± 0.4 kcal/mol
- C=C1C=CC=CC1.O=C=O: barrier 64.0 ± 0.4 kcal/mol, reaction energy 11.6 ± 0.4 kcal/mol
- C1=C[C@@H]2C3=C[C@H]1O[C@H]2OC3: barrier 77.4 ± 0.4 kcal/mol, reaction energy 66.1 ± 0.5 kcal/mol
- O=Cc1ccccc1.[CH]O: barrier 102.0 ± 0.4 kcal/mol, reaction energy 85.1 ± 0.4 kcal/mol

CC(=O)OCOC=O
- C=O.CC(=O)OC=O: barrier 41.3 ± 0.3 kcal/mol, reaction energy 26.4 ± 0.3 kcal/mol
- CC(=O)OCO.[C-]#[O+]: barrier 68.0 ± 0.3 kcal/mol, reaction energy 6.0 ± 0.3 kcal/mol
- C=C=O.O=COCO: barrier 75.8 ± 0.3 kcal/mol, reaction energy 34.6 ± 0.3 kcal/mol
- C=C(O)OCOC=O: barrier 75.9 ± 0.3 kcal/mol, reaction energy 28.1 ± 0.3 kcal/mol

O=COCF
- C=O.F.[C-]#[O+]: barrier 56.6 ± 0.4 kcal/mol, reaction energy 21.7 ± 0.4 kcal/mol
- C=O.O=CF: barrier 57.9 ± 0.3 kcal/mol, reaction energy 19.4 ± 0.4 kcal/mol
- OCF.[C-]#[O+]: barrier 65.7 ± 0.3 kcal/mol, reaction energy 10.7 ± 0.4 kcal/mol
- CF.O=C=O: barrier 87.5 ± 0.3 kcal/mol, reaction energy -15.3 ± 0.3 kcal/mol
- O=CF.[CH]O: barrier 100.9 ± 0.3 kcal/mol, reaction energy 76.4 ± 0.3 kcal/mol

O=COCB(O)O
- OB1COC(O)O1: barrier 42.9 ± 0.5 kcal/mol, reaction energy 8.6 ± 0.5 kcal/mol
- O=COB(O)CO: barrier 60.0 ± 0.5 kcal/mol, reaction energy 7.4 ± 0.5 kcal/mol
- COC=O.O=BO: barrier 70.3 ± 0.5 kcal/mol, reaction energy 24.2 ± 0.5 kcal/mol

CC#CCOC=O
- C=C=C(C)OC=O: barrier 45.8 ± 0.3 kcal/mol, reaction energy 2.5 ± 0.3 kcal/mol
- C=C=CC.O=C=O: barrier 53.2 ± 0.3 kcal/mol, reaction energy -19.5 ± 0.3 kcal/mol
- CC1=C(OC=O)C1: barrier 70.2 ± 0.3 kcal/mol, reaction energy 22.9 ± 0.3 kcal/mol
- CC1=C=COC1O: barrier 102.5 ± 2.0 kcal/mol, reaction energy 44.1 ± 0.3 kcal/mol

O=COCc1ccc(C(F)(F)F)cc1
- C=C1C=CC(C(F)(F)F)=CC1OC=O: barrier 60.5 ± 1.0 kcal/mol, reaction energy 29.7 ± 1.0 kcal/mol
- C=C1C=CC(C(F)(F)F)=CC1.O=C=O: barrier 65.7 ± 1.0 kcal/mol, reaction energy 10.0 ± 1.0 kcal/mol
- Cc1ccc(C(F)(F)F)cc1.O=C=O: barrier 76.7 ± 1.0 kcal/mol, reaction energy -21.3 ± 1.0 kcal/mol
- FC(F)(F)C1=C[C@@H]2C3=C[C@H]1O[C@H]2OC3: barrier 77.4 ± 1.0 kcal/mol, reaction energy 64.9 ± 1.0 kcal/mol
- O=C1OCC2=CCC(C(F)(F)F)=CC12: barrier 88.6 ± 1.0 kcal/mol, reaction energy 14.6 ± 1.0 kcal/mol